CN(C)CBr with 10 partners: lowest computed barriers found (gas phase, no zero-point energy; relative to separate molecules; products apart, ions in contact; closed-shell steps only)

silane: CN(C)C.[SiH3]Br, barrier 125 ± 2 kJ/mol, ΔE -108 ± 2 kJ/mol
ozone: CN(CBr)COOO, barrier 59 ± 4 kJ/mol, ΔE -187 ± 4 kJ/mol
2-methoxybutadiene: C/C=C(\CC(Br)N(C)C)OC, barrier 231 ± 9 kJ/mol, ΔE -97 ± 3 kJ/mol
N,N-dimethylvinylamine: C=NC.CCC(Br)N(C)C, barrier 366 ± 3 kJ/mol, ΔE -29 ± 3 kJ/mol
water: C[NH+](C)CO.[Br-], barrier 204 ± 2 kJ/mol, ΔE 9 ± 2 kJ/mol
vinyl alcohol: C=COC.CNCBr, barrier 326 ± 3 kJ/mol, ΔE 26 ± 2 kJ/mol
phosphine: CN(C)C.PBr, barrier 155 ± 2 kJ/mol, ΔE -30 ± 2 kJ/mol
hydrogen bromide: CN(C)C(Br)Br.[H][H], barrier 230 ± 2 kJ/mol, ΔE 87 ± 2 kJ/mol
methanethiol: CNCBr.CSC, barrier 326 ± 2 kJ/mol, ΔE -11 ± 2 kJ/mol
hydrogen sulfide: CNCBr.CS, barrier 299 ± 2 kJ/mol, ΔE 1 ± 2 kJ/mol